Isomers, calculated energies in kcal/mol (electronic energies, gas phase; best shapes found; from a machine-learned potential, ±0.6 kcal/mol)

CC#C/C(CCl)=C(/C)P  0.0
CC#C/C(=C/Cl)C(C)P  1.5
C=C(C#CCCl)C(C)P  6.1
C=C=C=C(CCl)C(C)P  12.4

CC=C=CNN  0.0
CCC#CNN  4.7
CC/C=[C-]/[NH+]=N  21.5
CCC1=[C-]N[NH2+]1  58.2

O=NC1=NC(O)(Br)C/C1=C/O  0.0
O=NC1=C(CO)COC(Br)=N1  12.2
C=C(CO)/C(N=O)=N\C(=O)Br  13.2

N[C@@H](O)[C@@H]1C[C@H](O)C(=O)N1  0.0
N=C(O)C(O)C/C=C(/N)O  19.4
N[C@@H](O)[C@@H]1CC(O)=C(O)N1  29.2
N[C@@H](O)[C@@H]1C[C@@H]2O[C@]2(O)N1  34.9

C=CC(=O)C(N)(F)C=N  0.0
C=CC1(F)ONC=C1N  35.2
C[C@@H]1[C@]2(F)ON=C[C@]12N  36.8

Cl[C@]12C[C@]13B[C@H]32  0.0
B[C@@H]1C2=C[C@@]21Cl  4.0
B[C@H]1C2=C1[C@H]2Cl  29.1